Loss of propene, calculated (gas phase, electronic energies; products apart; closed-shell steps only; ±0.6 kcal/mol)

(barrier, reaction energy; kcal/mol)
C=C(C)[C@@]1(S)O[C@H](N)C=C1C → C=CC.CC1=CC(N)OC1=S: 76, 5
C#CC(=N)CCC → C=C=C=N.C=CC: 60, 35
CC(C)C(=O)/C(N)=C(\Cl)CCl → C=CC.NC(=C=O)C(Cl)CCl: 73, 37
CC=C=C(OC)OCCC → C=CC.CC=C=C(O)OC: 72, 16
C=C/C(=N\CC)OC(C)C → C=C/C(O)=N\CC.C=CC: 67, 18
CC(C)O/C(N)=C\O → C=CC.N/C(O)=C/O: 68, 18